Partners for C=CC1=CC(=O)OC1=O: lowest computed barriers found (electronic energies, gas phase; relative to separate molecules; products apart, ions in contact; ±0.7 kcal/mol)

| partner | products | barrier (kcal/mol) | reaction energy (kcal/mol) |
|---|---|---|---|
| ammonia | C=C/C(=C/C(=O)O)C(N)=O | 28 | -10 |
| phosphaethene | O=C1OC(=O)C2CPCC=C12 | 4 | -46 |
| hydrogen bromide | C=CC1=CC(O)(Br)OC1=O | 20 | 0 |
| formic acid | C=CC1=CC(O)(OC=O)OC1=O | 16 | 0 |
| methanethiol | CSC/C=C1\CC(=O)OC1=O | 26 | -20 |
| methylamine | C/C=C1\C=C([O-])OC1=O.C=[NH2+] | 33 | 32 |
| dimethylamine | C/C=C1\CC(=O)OC1=O.C=NC | 30 | -5 |
| vinyl alcohol | C=CC1=CC(=O)OC1(O)CC=O | 19 | -16 |
| acetic acid | C=CC1=CC(=O)OC1(O)OC(C)=O | 14 | -1 |
| hydrogen sulfide | O=C1C/C(=C\CS)C(=O)O1 | 33 | -17 |